Dissociation, calculated barrier and reaction energy (electronic energies, gas phase; products in contact; closed-shell steps only)

(barrier, reaction energy; kcal/mol)
CCC1(Br)NCCC1=N>>CCC1=[NH+]CCC1=N.[Br-]  12 ± 1  +5 ± 1
CNC(F)(Br)CB(C)S>>C/[NH+]=C(\F)CB(C)S.[Br-]  14 ± 1  -1 ± 1
C#CC1(ON)C=C=NC1=C>>C#CC1=CC#[N+]C1=C.N[O-]  15 ± 2  -11 ± 2
ClC1=C=NC=CC1Cl>>ClC1=C=[N+]=CC=C1.[Cl-]  17 ± 2  +16 ± 2
NC(S)(S)O[SiH2]O>>[NH2+]=C(S)O[SiH2]O.[SH-]  21 ± 1  +20 ± 1
CCN(CC=S)P(C)CC>>C=C[S-].CC[N+]#P(C)CC  58 ± 2  +52 ± 2